Calculated start, saddle point and product (gas phase, electronic energies; from a machine-learned potential, ±0.6 kcal/mol)

C/C=C(/NCON)PN → C/C=C(/[NH2+]CON)[P-]N ([1,3] hydrogen shift)

Start (Å)
C 1.563 2.581 -0.695
C 1.467 1.091 -0.609
C 0.353 0.390 -0.345
N 0.328 -1.017 -0.469
C -0.135 -1.830 0.626
O -1.376 -2.450 0.370
N -1.164 -3.391 -0.694
P -1.253 1.218 -0.037
N -0.978 1.963 1.469
H 2.070 2.881 -1.613
H 0.583 3.051 -0.679
H 2.136 2.986 0.141
H 2.381 0.530 -0.789
H 1.165 -1.379 -0.898
H -0.313 -1.226 1.516
H 0.603 -2.602 0.841
H -1.439 -2.890 -1.535
H -1.888 -4.079 -0.524
H -1.933 0.028 0.304
H -1.594 2.733 1.668
H -0.828 1.389 2.284

Saddle point (Å), 47.7 kcal/mol above the start
C 1.963 2.162 0.020
C 1.349 0.820 -0.221
C 0.025 0.645 -0.328
N -0.550 -0.681 -0.644
C -0.311 -1.665 0.414
O -1.057 -2.825 0.200
N -0.555 -3.457 -0.992
P -1.508 1.614 -0.200
N -1.300 2.581 1.207
H 2.778 2.346 -0.682
H 1.215 2.946 -0.088
H 2.378 2.235 1.027
H 2.014 -0.034 -0.306
H -0.271 -1.063 -1.544
H -0.671 -1.229 1.345
H 0.756 -1.880 0.476
H -1.400 -3.680 -1.509
H -0.188 -4.344 -0.664
H -1.683 -0.173 -0.405
H -1.711 3.497 1.139
H -1.527 2.158 2.093

Product (Å), 38.1 kcal/mol from the start
C 1.913 2.030 0.134
C 1.172 0.771 -0.190
C -0.176 0.662 -0.152
N -0.681 -0.676 -0.609
C -0.489 -1.737 0.412
O -1.104 -2.919 0.010
N -0.374 -3.424 -1.126
P -1.650 1.567 0.278
N -1.031 2.889 1.220
H 2.838 2.084 -0.439
H 1.304 2.902 -0.098
H 2.173 2.101 1.192
H 1.760 -0.102 -0.465
H -0.232 -0.968 -1.476
H -0.983 -1.392 1.315
H 0.582 -1.853 0.553
H -1.109 -3.786 -1.725
H 0.114 -4.240 -0.766
H -1.691 -0.570 -0.769
H -1.280 3.793 0.848
H -1.309 2.848 2.189

Changing bonds at start, saddle and product (Å; atoms numbered as listed): P8–H19 1.41, 1.81, 2.38; N4–H19 2.61, 1.26, 1.03